Loss of formic acid, calculated barrier and reaction energy (electronic energies, gas phase; products apart; closed-shell steps only; from a machine-learned potential, ±0.6 kcal/mol)

barrier, reaction energy in kcal/mol
C=CSC(O)OC(=N)C=N → N=CC(=N)CC=S.O=CO: 54.9, -4.6
N#CN(S)C(O)O → N#CNS.O=CO: 40.1, 1.0
N#CN(S)C(O)O → N=C=NS.O=CO: 30.3, 4.4
CC[C@@H](C)O[C@H](O)F → CCC(C)F.O=CO: 67.9, 1.5
O=COC(O)NCCO → O=CNCCO.O=CO: 7.5, -5.2
O=COC(O)NCCO → O/C=N\CCO.O=CO: 14.3, 8.5